Computed activation energies (gas phase, no zero-point energy; relative to separate molecules; closed-shell steps only; ±0.6 kcal/mol)

Reactions of CC(C)(O)C(Br)CO

| product | barrier (kcal/mol) |
|---|---|
| Br.CC(C)(O)/C=C\O | 52.5 |
| Br.CC(C)(O)CC=O | 59.0 |
| C=C(C)C(Br)CO.O | 66.1 |
| CC(C)=C(Br)CO.O | 71.7 |
| C=C(Br)C(C)(C)O.O | 74.8 |
| C.CC(=O)C(Br)CO | 88.2 |
| CC(C)=O.OCCBr | 90.2 |
| C=O.CC(C)(O)CBr | 97.3 |

Reactions of C[C@H](Br)[C@@](Cl)(CF)CBr

| product | barrier (kcal/mol) |
|---|---|
| CC(Br)/C(=C\F)CBr.Cl | 60.5 |
| Br.C=CC(Cl)(CF)CBr | 62.2 |
| C/C(Br)=C(\CF)CBr.Cl | 63.5 |
| CC(Br)/C(=C\Br)CF.Cl | 65.2 |
| CC(Br)/C(=C/F)CBr.Cl | 69.2 |
| C[C@H](Br)[C@@H](CBr)[C@@H](F)Cl | 89.2 |

Reactions of CC1(C)OC1S.CC1=C(F)S1

| product | barrier (kcal/mol) |
|---|---|
| C[C-]1C(F)[S+]1SC1OC1(C)C | 15.1 |
| C/C(SC1OC1(C)C)=C(/F)S | 24.2 |

Reactions of C[C@@H]1[C@H]2C[C@@H]1S2.O=CC=C=S

| product | barrier (kcal/mol) |
|---|---|
| C[C@]1(C(=S)/C=C\O)[C@H]2C[C@@H]1S2 | 39.4 |

Reactions of C=CSC(=N)CN

| product | barrier (kcal/mol) |
|---|---|
| CC=S.N#CCN | 35.2 |
| C=CNCC(=N)S | 47.7 |
| CC1[NH2+][CH-]C(=N)S1 | 52.6 |
| N=C1CNCCS1 | 55.2 |
| CC1NCC(=N)S1 | 56.2 |
| C=CS.N#CCN | 57.3 |
| N=C(CN)CC=S | 66.0 |

Reactions of NCC[C@]1(O)N[C@](N)(O)S1

| product | barrier (kcal/mol) |
|---|---|
| NCCC(=O)NC([NH3+])(O)[S-] | 20.9 |
| NCCC(N)(O)SC(N)=O | 38.9 |
| N.NCCC1(O)NC(=O)S1 | 43.5 |